Calculated relative energies of isomers, kJ/mol (electronic energies, gas phase; best shapes found)

isomer,energy
C=CC=C=C(Cl)/C=C/C,0
C=C/C=C(/Cl)C1=CC1C,69 ± 3
C#C/C(Cl)=C1/[C@@H](C)[C@H]1C,89 ± 3
C/C=C\C(Cl)=C1C=C/1C,92 ± 3
CC=C=C(Cl)C1=CC1C,138 ± 3

isomer,energy
CCC1N=NC=C1C,0
C=C1C=NNC1CC,7 ± 2
C=C1[C]NNC1CC,167 ± 2
C=C=C[N-]/[NH+]=C/CC,230 ± 3

isomer,energy
C[C@H]1[C@@H](O)[C@@]2(C)CO[C@@H]1N2,0
CC1=COC[C@@](C)(N)[C@@H]1O,14 ± 3
C/C(C=O)=C/OCC(C)N,66 ± 3
C[C@H]1[C]OC[C@@](C)(N)[C@@H]1O,221 ± 3

isomer,energy
CCCC(O)Br,0
CCC(O)CBr,3 ± 2
CCC(Br)CO,4 ± 2
CC(Br)CCO,7 ± 2
CC(CO)CBr,14 ± 2

isomer,energy
CC1=C(C)C(Br)CCO1,0
CC(C)=C1OCCC1Br,24 ± 3
CC#CC(Br)CCOC,179 ± 3

isomer,energy
C=CC1=NC(C)(N)N(S)B1,0
C=CC(=N)BN(S)C(C)=N,80 ± 3
C=C=C1BN(S)C(C)(N)N1,83 ± 3
C=C=C(N)BN(S)C(C)=N,132 ± 3
C=C=C(BNS)NC(=C)N,137 ± 3

isomer,energy
CCC[SiH2]Br,0
CCC([SiH3])Br,149 ± 2
[SiH3]CCCBr,150 ± 2

isomer,energy
BNCc1cccs1,0
BN/C=C1\CC=CS1,65 ± 2
[BH3-]/[NH+]=C/c1cccs1,110 ± 2
[BH3-]/[NH+]=C/C(=S)C=C=C,319 ± 2

isomer,energy
CC1CSC(=O)C(=O)C1,0
CC1CC2(O)[S+]3C1C32[O-],52 ± 3
C/C(=C/S)CC(O)=C=O,175 ± 3
CC(C=S)CC(O)=C=O,175 ± 3
CC(C[S-])CC(=O)C#[O+],281 ± 9

isomer,energy
N=CCC(=N)O,0
OC1CC=NN1,70 ± 2
[NH-]/[NH+]=C\CC=O,197 ± 2
C=C[C-](O)[NH+]=N,209 ± 2
NNC1CC1=O,250 ± 2
O[C@@]12C[C@@H]1NN2,265 ± 2